Calculated reactions, lowest barriers found (gas phase, electronic energies; products apart)

reaction, barrier, reaction energy (kcal/mol)
CC=C=CNCF>>C=NC=C=CC.F  46.0 ± 0.5  +14.6 ± 0.5
CC=C=CNCF>>C/C=C\C=N\CF  57.1 ± 0.5  -18.0 ± 0.5
CC=C=CNCF>>C#CCC.N=CF  59.3 ± 0.5  +13.1 ± 0.5
CC=C=CNCF>>C.C#C/C=N/CF  88.5 ± 0.5  +20.4 ± 0.5
CC(C)=C(F)OCCF>>C=CF.CC(C)C(=O)F  40.7 ± 0.7  -8.8 ± 0.6
CC(C)=C(F)OCCF>>C=COC(F)=C(C)C.F  66.8 ± 0.6  +10.8 ± 0.6
CC(C)=C(F)OCCF>>C=CF.CC(C)=C(O)F  72.2 ± 0.6  +14.3 ± 0.6
CC(C)=C(F)OCCF>>CC(C)(CCF)C(=O)F  73.9 ± 2.1  -32.8 ± 0.6
CC(C)=C(F)OCCF>>CC1(C)CCOC1(F)F  86.7 ± 0.6  -34.0 ± 0.6
CC1=CCC1(F)Br>>C=C/C(C)=C(/F)Br  42.1 ± 0.5  -2.5 ± 0.5
CC1=CCC1(F)Br>>CC1=C(Br)CC1F  64.4 ± 0.5  -0.5 ± 0.5
CC1=CCC1(F)Br>>Br.CC1=CC=C1F  65.3 ± 0.5  +58.7 ± 0.5